Computed reactant, transition state and product (gas phase, no zero-point energy; ±2 kJ/mol)

CC(C)(C)[O+]=C=Cc1ccco1 → CC(C)C[O+]=C=Cc1ccco1

Reactant (Å):
C 1.138 -1.382 -0.657
C 0.279 -1.180 0.304
O -0.513 -0.993 1.179
C 2.213 -0.468 -0.956
C 3.265 -0.544 -1.813
C 3.989 0.675 -1.643
C 3.324 1.387 -0.702
O 2.226 0.704 -0.266
H 1.026 -2.302 -1.217
H 3.496 -1.362 -2.473
H 4.886 0.975 -2.153
H 3.485 2.348 -0.251
C -2.532 -0.711 -0.339
C -1.943 -0.044 0.859
C -1.358 1.313 0.635
C -2.658 -0.254 2.152
H -3.433 -0.152 -0.597
H -1.864 -0.666 -1.199
H -2.820 -1.739 -0.131
H -0.812 1.664 1.506
H -0.718 1.339 -0.245
H -2.195 1.993 0.459
H -2.078 0.120 2.993
H -2.910 -1.299 2.306
H -3.587 0.317 2.099

Transition state (Å), 102 kJ/mol above it:
C 1.470 -1.939 -0.830
C 0.501 -1.723 0.025
O -0.389 -1.519 0.771
C 2.490 -0.955 -1.120
C 3.579 -0.979 -1.930
C 4.203 0.300 -1.781
C 3.447 0.994 -0.899
O 2.384 0.242 -0.480
H 1.504 -2.917 -1.291
H 3.899 -1.798 -2.548
H 5.097 0.648 -2.265
H 3.521 1.977 -0.473
C -2.201 -0.611 0.055
C -2.497 0.498 0.863
C -1.753 1.791 0.642
C -3.117 0.282 2.219
H -3.359 0.413 0.038
H -1.729 -0.459 -0.908
H -2.703 -1.552 0.238
H -0.890 1.802 1.308
H -1.402 1.893 -0.382
H -2.382 2.641 0.893
H -2.315 0.228 2.955
H -3.691 -0.641 2.266
H -3.760 1.117 2.482

Product (Å), at 51 kJ/mol:
C 1.319 -1.723 -0.761
C 0.214 -1.566 -0.095
O -0.777 -1.459 0.584
C 2.293 -0.683 -0.975
C 3.492 -0.682 -1.617
C 3.987 0.651 -1.498
C 3.054 1.345 -0.800
O 2.003 0.544 -0.467
H 1.480 -2.712 -1.178
H 3.960 -1.519 -2.105
H 4.913 1.037 -1.882
H 2.986 2.365 -0.472
C -2.108 -0.945 -0.046
C -2.483 0.323 0.661
C -1.457 1.427 0.436
C -2.772 0.087 2.139
H -3.417 0.605 0.161
H -1.876 -0.832 -1.102
H -2.771 -1.782 0.149
H -0.518 1.202 0.943
H -1.249 1.582 -0.623
H -1.829 2.364 0.846
H -1.867 -0.198 2.675
H -3.518 -0.694 2.281
H -3.150 1.000 2.593

Changing bonds at start, saddle and product (Å; atoms numbered as listed): O3–C14 1.75, 2.92, 2.47; C13–H17 1.09, 1.55, 2.04; O3–C13 2.54, 2.15, 1.56; C14–H17 2.09, 1.20, 1.10


C[Si](C)(C)/C=C/N → C[Si](C)(C)CC=N ([1,3] hydrogen shift)

Reactant (Å):
C 1.093 -0.562 -0.137
C 1.536 -0.439 -1.400
N 2.689 -1.002 -1.923
Si -0.511 0.140 0.452
C -1.324 1.090 -0.939
C -0.198 1.286 1.896
C -1.653 -1.227 1.021
H 1.730 -1.107 0.558
H 0.947 0.091 -2.142
H 3.099 -0.519 -2.703
H 3.371 -1.299 -1.245
H -2.256 1.540 -0.593
H -0.684 1.897 -1.301
H -1.565 0.443 -1.783
H 0.315 0.759 2.703
H 0.429 2.128 1.600
H -1.130 1.683 2.302
H -1.903 -1.899 0.199
H -1.186 -1.824 1.806
H -2.583 -0.822 1.423

Transition state (Å), 274 kJ/mol above it:
C 1.159 -0.530 -0.202
C 2.007 0.200 -1.103
N 2.562 -0.649 -1.925
Si -0.507 0.033 0.368
C -1.481 0.638 -1.112
C -0.417 1.432 1.615
C -1.376 -1.418 1.161
H 1.767 -1.043 0.545
H 2.192 1.271 -1.175
H 3.404 -0.402 -2.449
H 1.819 -1.480 -1.275
H -2.477 0.977 -0.819
H -0.979 1.476 -1.599
H -1.598 -0.154 -1.853
H 0.139 1.130 2.503
H 0.084 2.306 1.194
H -1.414 1.743 1.933
H -1.496 -2.237 0.450
H -0.806 -1.797 2.011
H -2.365 -1.135 1.523

Product (Å), at -2 kJ/mol:
C 1.239 -0.816 -0.137
C 2.115 0.189 -0.794
N 2.231 0.254 -2.062
Si -0.469 -0.110 0.262
C -1.364 0.235 -1.335
C -0.266 1.469 1.241
C -1.401 -1.370 1.276
H 1.692 -1.163 0.794
H 2.622 0.893 -0.127
H 2.846 1.023 -2.320
H 1.105 -1.671 -0.804
H -2.344 0.676 -1.146
H -0.793 0.924 -1.959
H -1.510 -0.681 -1.907
H 0.266 1.293 2.177
H 0.290 2.218 0.674
H -1.239 1.899 1.489
H -1.497 -2.316 0.740
H -0.895 -1.570 2.222
H -2.407 -1.016 1.506

Changing bonds at start, saddle and product (Å; atoms numbered as listed): N3–H11 1.01, 1.29, 2.56; C1–H11 2.64, 1.58, 1.09